Computed reactions, easiest found (electronic energies, gas phase; products apart; machine-learned potential, ±0.7 kcal/mol)

product, barrier, reaction energy (kcal/mol)

Reactions of C/C=C(\C)C(CC(O)O)SC
C/C=C(\C)C(CC=O)SC.O	48.8	11.0
C/C=C(\C)C(/C=C/O)SC.O	74.1	18.9

Reactions of CCC(=O)/C=C(/CO)CF
CC/C(O)=C/C(=C/F)CO	34.7	10.3
CC/C(O)=C/C1(CF)CO1	53.5	17.2
CCC(=O)[C@H]1[C@H](O)[C@H]1CF	64.8	5.2
CCC(=O)CC1(CF)CO1	65.7	10.0
CC[C@H]1O[C@@H]1/C(=C/F)CO	80.0	26.4
CC.O=C=C/C(=C\F)CO	87.4	26.1
C=O.CCC(=O)/C=C\CF	94.6	21.0

Reactions of CC(C)(S)C#CSN
CC(C)=C=C(S)SN	47.5	-4.4
CC1(C)SC1[C]SN	48.5	15.8
CC1(C)S/C1=C/SN	60.9	-12.3
CC(C)(S)/C=[C-]\[S+]=N	66.7	19.5

Reactions of CC(/N=N\C=O)NOC=O
C[C@H]1N=N[C@@H](O)N1OC=O	30.1	-15.8